Lowest calculated barriers found (gas phase, electronic energies; relative to separate molecules; products apart, ions in contact; closed-shell steps only)

reaction, barrier, reaction energy (kJ/mol)
CC(C)CC(=O)O.F>>CC(C)CC(O)(O)F  137 ± 2  10 ± 2
CC(C)CC(=O)O.F>>CC(C)CC(=O)F.O  157 ± 2  23 ± 2
CC(C)CC(=O)O.F>>CC(C)C.O=C(O)F  337 ± 2  25 ± 2
N.O=C(O)CC(F)(F)F>>NC(O)(O)CC(F)(F)F  157 ± 3  8 ± 3
N.O=C(O)CC(F)(F)F>>NC(=O)CC(F)(F)F.O  172 ± 3  -9 ± 3
N.O=C(O)CC(F)(F)F>>CC(F)(F)F.N.O=C=O  186 ± 3  -47 ± 3
N.O=C(O)CC(F)(F)F>>CC(F)(F)F.NC(=O)O  286 ± 3  -50 ± 3
COCC(=O)O.P>>COCC(O)(O)P  231 ± 2  15 ± 2
COCC(=O)O.P>>COCC(=O)P.O  276 ± 2  45 ± 2
COCC(=O)O.P>>COCC(O)OP  283 ± 2  -18 ± 2
COCC(=O)O.P>>COCC=O.OP  302 ± 2  47 ± 2
COCC(=O)O.P>>COCC(=O)OP.[H][H]  320 ± 2  40 ± 2
C=C/C(=C(\C)NC)C([SiH3])C=N>>C/C=C(C(\[SiH3])=C/[NH-])/C(C)=[NH+]/C  206 ± 3  82 ± 3
C=C/C(=C(\C)NC)C([SiH3])C=N>>CN[C@@H]1CCC=C1[C@H]([SiH3])C=N  338 ± 3  -49 ± 3
C=C1C(=O)N1C.CC(=S)C1NP1>>C=C(S[C@@]1(C)C(=O)N1C)[C@@H]1NP1  111 ± 4  -99 ± 4
C=C1C(=O)N1C.CC(=S)C1NP1>>CC(=S)C1[NH+]=P1.CC1=C([O-])N1C  124 ± 9  115 ± 10
C=C1C(=O)N1C.CC(=S)C1NP1>>CN1C2=C1O[C@@](C)([C@@H]1NP1)SC2  152 ± 4  104 ± 4
C=P.CC(=O)O>>CPOC(C)=O  53 ± 2  -138 ± 2
C=P.CC(=O)O>>CC(=O)OCP  115 ± 2  -56 ± 2
C=P.CC(=O)O>>C=C(O)OPC  127 ± 2  -30 ± 2
C=P.CC(=O)O>>CC1(O)CPO1  155 ± 2  -54 ± 2
C=P.CC(=O)O>>C=C(O)OCP  183 ± 2  55 ± 2
C=CCCC(=O)O.C=P>>C=CCCC(=O)OPC  54 ± 3  -138 ± 3
C=CCCC(=O)O.C=P>>C=CCCC(=O)OCP  117 ± 3  -56 ± 3
C=CCCC(=O)O.C=P>>C=CC/C=C(/O)OPC  129 ± 3  -29 ± 3
C=CCCC(=O)O.C=P>>C=PC(C)CCC(=O)O  138 ± 3  -119 ± 3
C=COC.O=C(O)Cc1ccccc1>>COC(C)OC(=O)Cc1ccccc1  149 ± 2  -87 ± 2
C=COC.O=C(O)Cc1ccccc1>>CO[C@@H]1C[C@@H]2C=C[C@H]1C=C2CC(=O)O  158 ± 2  10 ± 2
C=COC.O=C(O)Cc1ccccc1>>CO[C@@H]1C[C@H]2C=C[C@@H]1C=C2CC(=O)O  168 ± 3  12 ± 2
C=C=C(C)OC(=C)OCC>>CC#CCCC(=O)OCC  100 ± 2  -161 ± 2
C=C=C(C)OC(=C)OCC>>C=C[C@@]1(C)OC(=C)O[C@H]1C  226 ± 9  -156 ± 2
C=C=C(C)OC(=C)OCC>>C=C.C=C=C(C)OC(=C)O  293 ± 2  82 ± 2
CN1C[Si]12OC2=N>>[CH2-]/[N+](C)=[Si]1/OC1=N  114 ± 2  -10 ± 2
C=C(Br)/C=N/N.O/N=C/CCl>>C=C(Br)[C@@H](NN)[C@H](CCl)N=O  111 ± 3  19 ± 3
C=C(Br)/C=N/N.O/N=C/CCl>>C=C(Br)C(NN)O/N=C/CCl  150 ± 3  -23 ± 3
C=C(Br)/C=N/N.O/N=C/CCl>>C[C@@](Br)(/C=N/N)[C@@H](CCl)N=O  153 ± 3  -38 ± 3
C=C(Br)/C=N/N.O/N=C/CCl>>C[C@@](Br)(/C=N/N)[C@H](CCl)N=O  158 ± 3  -37 ± 3
CCC(=O)O.P>>CCC(O)(O)P  234 ± 2  25 ± 2
CCC(=O)O.P>>CCC(O)OP  283 ± 2  -4 ± 2
CCC(=O)O.P>>CCC=O.OP  312 ± 2  50 ± 2
CCC(=O)O.P>>CCC(=O)OP.[H][H]  319 ± 2  41 ± 2